Calculated start, saddle point and product (gas phase, electronic energies; machine-learned potential, ±0.02 eV)

B/C(=C\CC)C(N)O → CC/C=C(\[BH2-][NH3+])C=O

20
reactant, positions in Å
B -0.6 1.5 1.1
C 0.4 0.6 0.4
C 0.2 0.1 -0.8
C -1.1 0.3 -1.7
C -1.7 -1.1 -2.0
C 1.7 0.2 1.1
N 1.4 -0.6 2.4
O 2.5 -0.6 0.3
H -0.3 2.0 2.2
H -1.6 1.8 0.7
H 0.9 -0.6 -1.3
H -1.8 0.9 -1.2
H -0.7 0.7 -2.6
H -1.0 -1.7 -2.5
H -2.1 -1.6 -1.1
H -2.5 -0.9 -2.7
H 2.2 1.1 1.5
H 0.7 -1.3 2.2
H 1.1 -0.0 3.1
H 3.1 -1.0 0.9

20
transition state, 1.70 eV above the reactant
B -0.7 1.4 1.2
C 0.3 0.6 0.4
C 0.2 0.2 -0.9
C -1.0 0.3 -1.8
C -1.6 -1.1 -2.1
C 1.7 0.3 1.0
N 1.5 -0.6 2.2
O 2.5 -0.4 0.4
H -0.5 1.7 2.3
H -1.8 1.6 0.7
H 1.0 -0.4 -1.3
H -1.8 0.9 -1.3
H -0.7 0.8 -2.7
H -0.8 -1.7 -2.6
H -1.9 -1.6 -1.2
H -2.4 -1.0 -2.8
H 2.1 1.3 1.4
H 0.6 -1.0 2.4
H 1.9 -0.3 3.1
H 2.3 -1.2 1.5

20
product, -0.81 eV relative to the reactant
B 0.1 1.1 1.4
C 0.9 0.7 0.0
C 0.4 0.3 -1.1
C -1.0 0.0 -1.4
C -1.3 -1.5 -1.7
C 2.4 0.9 0.1
N -0.1 -0.4 2.2
O 3.2 0.3 -0.6
H 0.7 1.7 2.1
H -1.0 1.5 1.2
H 1.1 0.1 -1.9
H -1.7 0.3 -0.6
H -1.3 0.6 -2.3
H -0.7 -1.8 -2.5
H -1.0 -2.1 -0.8
H -2.3 -1.7 -1.9
H 2.8 1.7 0.8
H -0.6 -1.0 1.6
H -0.6 -0.2 3.0
H 0.8 -0.8 2.4

Bond lengths, start to saddle to product (Å; atoms in order): C6-N7 1.46, 1.56, 3.51; O8-H20 0.96, 1.40, 4.01; B1-N7 3.15, 3.20, 1.65; N7-H20 2.28, 1.18, 1.01